Calculated reaction energies (gas phase, electronic energies; products apart; closed-shell steps only; ±0.6 kcal/mol)

**FC(=S)C1CCS1**
- F/C(S)=C1/CCS1: energy change 6.3 kcal/mol
- F.S=C=C1CCS1: energy change 21.7 kcal/mol

**O=C=C(Cl)OC1CO1**
- O=C1OC[C@H]2O[C@@]12Cl: energy change -46.4 kcal/mol
- O=C(Cl)C(=O)C1CO1: energy change -36.0 kcal/mol
- O=C=C(Cl)OCC=O: energy change -15.9 kcal/mol
- CC(=O)OC(Cl)=C=O: energy change -41.4 kcal/mol